Calculated reaction energies (electronic energies, gas phase; relative to separate molecules; products apart, ions in contact; closed-shell steps only; ±0.6 kcal/mol)

product, reaction energy (kcal/mol)

**CC(C)=C=NC(C)SN**
C=CSN.CC(C)C#N	-5
CC(C)=CN1C(C)S1=N	27
CC1N=C(C(C)C)NS1	-28

**BrCC1CO1.C#N**
N#CC(CO)CBr	-40
Br/C=N\CC1CO1	-6
N=C[C@H](Br)[C@@H]1CO1	-7

**C=CC(=C)C.FC(F)CBr**
C/C=C(/C)CC(F)(F)CBr	-27
C=C(C)C(C)C(F)(F)CBr	-25
C=C(C)C(Br)CCC(F)F	-26
C=C[C@H](C)C[C@@H](Br)C(F)F	-20

**[SiH3]CBr.c1cc[nH]c1**
BrC[SiH2]C1C=CCN1	1
[Br-].[SiH3]CC1C=CC=[NH+]1	-1
BrC[SiH2]n1cccc1.[H][H]	-9
[SiH3][C@H](Br)[C@@H]1C=CCN1	4
BrC[SiH2]C1C=CNC1	-4